Calculated barriers (gas phase, no zero-point energy; relative to separate molecules; from a machine-learned potential)

reaction, barrier (kJ/mol)
CC(C#CN(C)C)CO>>C=O.CC=C=CN(C)C  192 ± 3
CC(C#CN(C)C)CO>>CC=C=C(CO)N(C)C  306 ± 3
CC(C#CN(C)C)CO>>C=O.CCC#CN(C)C  392 ± 3
CC(C#CN(C)C)CO>>C#CN(C)C.C=CCO  462 ± 3
C/N=N\C=N\O.C1CSOCO1>>C[NH+](/N=C\[N-]O)C1COCOS1  205 ± 9
C/N=N\C=N\O.C1CSOCO1>>CN(/N=C\NO)C1COCOS1  215 ± 9